Easiest reactions found, calculated (electronic energies, gas phase; products apart; closed-shell steps only; machine-learned potential)

C[BH2-]O/C(OCC#CC)=[O+]\C
- CBOC(OC)OCC#CC: barrier 14.3 ± 0.8 kcal/mol, reaction energy -24.2 ± 0.8 kcal/mol  ([1,3] hydrogen shift)
- C[BH2-][OH+]C1(OC)OC=C=C1C: barrier 104.9 ± 0.9 kcal/mol, reaction energy 53.4 ± 0.8 kcal/mol


C=C(C#CC(CC)NO)CO
- C=C=C=CC(CC)NO.C=O: barrier 54.5 ± 0.8 kcal/mol, reaction energy 29.4 ± 0.8 kcal/mol  (loss of formaldehyde)
- CCC(=C=C=C(C)CO)NO: barrier 72.3 ± 0.8 kcal/mol, reaction energy 3.4 ± 0.8 kcal/mol  ([1,5] hydrogen shift)


CN[C@@H](C)[C@@H](N)C(=S)C=N
- CNC(C)/C(N)=C(\S)C=N: barrier 61.1 ± 2.1 kcal/mol, reaction energy -13.7 ± 0.7 kcal/mol  ([1,3] hydrogen shift)